Calculated reactions (gas phase, no zero-point energy; relative to separate molecules; closed-shell steps only)

From C=C(SC)C(C)(Cl)C=N
→ C#N.CS/C(C)=C(\C)Cl: barrier 40 ± 1 kcal/mol
→ C=C(C=N)C(=C)SC.Cl: barrier 56 ± 1 kcal/mol
→ C=C(SC)C(C)=C=N.Cl: barrier 64 ± 2 kcal/mol
→ CS[C@@H]1CN=C[C@]1(C)Cl: barrier 86 ± 1 kcal/mol

From C[Si](C)(C)COCOCC(F)F
→ CC[Si](C)(C)OCOCC(F)F: barrier 71 ± 1 kcal/mol
→ COC[Si](C)(C)C.O=CC(F)F: barrier 72 ± 1 kcal/mol
→ C[Si](C)(C)COCO/C=C/F.F: barrier 73 ± 1 kcal/mol
→ C[Si](C)(C)COCOC(F)CF: barrier 84 ± 1 kcal/mol
→ C.C=[Si](C)COCOCC(F)F: barrier 99 ± 1 kcal/mol

From CC[C@@H](C)[C@H](Br)[C@H](C)O
→ C/C=C(/Br)C(C)CC.O: barrier 73 ± 1 kcal/mol
→ CC=O.CCC(C)CBr: barrier 92 ± 1 kcal/mol

From CS(=O)COCOCB(O)O
→ C[S+](O)[CH-]OCOCB(O)O: barrier 51 ± 1 kcal/mol
→ [CH2-][S+](O)COCOCB(O)O: barrier 56 ± 1 kcal/mol
→ CSCOCOCOB(O)O: barrier 58 ± 1 kcal/mol
→ C=O.C=O.CSOCB(O)O: barrier 85 ± 1 kcal/mol
→ C=O.CS(=O)COCB(O)O: barrier 86 ± 2 kcal/mol
→ O=S1CCOC1.OCB(O)O: barrier 90 ± 1 kcal/mol
→ CCS(=O)OCOCB(O)O: barrier 90 ± 1 kcal/mol
→ O=COCB(O)O.[CH2-][S+](C)O: barrier 92 ± 2 kcal/mol

From CC#C/C=C/CC=O
→ C=CC=C=C(C)C=O: barrier 81 ± 1 kcal/mol
→ C=CC=C=CC.[C-]#[O+]: barrier 85 ± 1 kcal/mol
→ CC1=C=C=CCCO1: barrier 91 ± 1 kcal/mol

From Br.COCOCOC(C)=O
→ COCOCOC(C)(O)Br: barrier 16 ± 1 kcal/mol
→ CC(=O)O.COCOCBr: barrier 26 ± 1 kcal/mol

From C=CCOCOCC1CC1
→ C=CC.O=COCC1CC1: barrier 46 ± 1 kcal/mol
→ C=CCOC.O=CC1CC1: barrier 80 ± 1 kcal/mol
→ C(OCC1CC1)OC1CC1: barrier 81 ± 2 kcal/mol
→ OC/C=C\COCC1CC1: barrier 104 ± 1 kcal/mol

From CCSN1NCS/C1=N\C
→ CC=S.CNC1=NNCS1: barrier 38 ± 1 kcal/mol
→ C=NN(SCC)/C(S)=N/C: barrier 41 ± 1 kcal/mol